Isomers by computed energy, kJ/mol (gas phase, no zero-point energy; best shapes found; machine-learned potential, ±3 kJ/mol)

| isomer | energy |
|---|---|
| C=C1[C@H](C)[C@H](C)[C@H](O)[C@H]1C | 0 |
| C#C[C@H](C)[C@H](C)[C@H](O)CC | 125 |
| C=C1[C@H](C)[C@]1(C)[C@H](O)CC | 135 |

| isomer | energy |
|---|---|
| C[C@H]1CCN(C)[C@]1(C)N | 0 |
| CNCCC(C)C(C)=N | 40 |
| C=C(N)N(C)CCCC | 61 |
| C=C(N)C(C)CCNC | 69 |

| isomer | energy |
|---|---|
| C=C[C@H]1OCN[C@]12COCO2 | 0 |
| NCOC1=C2OCOC2CC1 | 0 |
| C1=C(C2CCNCO2)OCO1 | 16 |
| C=CC(OCN)C1=COCO1 | 72 |

| isomer | energy |
|---|---|
| C[C@@H](O)/C(CN)=N/[C@H](C)S | 0 |
| C[C@@H](O)[C@@]1(N[C@H](C)S)CN1 | 60 |
| C[C@@H](O)/C(CN)=[NH+]/[C@H](C)[S-] | 82 |
| C/C(S)=N/[C-](C[NH3+])C(C)O | 188 |